Isomers, calculated energies in kcal/mol (gas phase, no zero-point energy; best shapes found; from a machine-learned potential, ±0.6 kcal/mol)

CC1(F)CCC1=O  0
CC(F)CC=C=O  1
C=C/C(O)=C(\C)F  5
CC1(F)CC=C1O  12

CC1(F)CCC(=N)C1  0
CCC(=N)/C=C(/C)F  16
C/C=C(N)\C=C(\C)F  21
C=C(F)/C=C(/N)CC  21
CCC(N)=C=C(C)F  36

C=C[SiH](C=O)CCC  0
OC1CCC[Si]12CC2  0
CCC[Si]1(C=O)CC1  7
CC[Si@@]1(C=O)C[C@H]1C  7
C/C=[Si](/C=O)CCC  16
CC/C=[Si](/C=O)CC  16
C/C=[Si](\C=O)CCC  17
C=C/[Si](=C\O)CCC  25

BO[C@@]12CC[C@@H]1CCO2  0
BOC1(OC)CCC1=C  22
BOC(CCC#C)OC  29
[BH3-]O/C(CCC#C)=[O+]\C  51

CCc1cc(S)po1  0
CCc1cc(=S)[pH]o1  10
CC/C=C\C1=[P+]([O-])S1  20
CCC(=O)CC1=PS1  32
CCC1C=C2SP2O1  35

CNC/C=N\C=N  0
C=NC/C=N\CN  4
CN1CC=NCN1  8
C=NN(C)CC=N  17